Calculated reactions (gas phase, no zero-point energy; relative to separate molecules; ±0.8 kcal/mol)

F[C@@H]1CC(=[O:3])[CH2:4][C@H:2](C=[CH2:1])BO1>>FC1CC(=[CH2:4])[O:3][CH2:1]/C=[CH:2]/BO1
broken C2-C4; formed C1-O3
barrier 52.7 kcal/mol

F[C@H]1OB[C@@H]([CH:2]=[CH2:1])CC(=[O:4])[CH2:3]1>>F[C@H]1OB[C@@H]2CC(=[CH:3]1)[O:4][CH2:1][CH2:2]2
broken C3-H5; formed C1-O4, C2-H5
barrier 62.6 kcal/mol

C=C[C@@H:1]1BO[C@H](F)C[C:2](=O)[CH2:3]1>>C=C[C@:1]1([CH3:3])BO[C@H](F)C[C:2]1=O
broken C1-H4, C2-C3; formed C1-C2, C3-H4
barrier 90.3 kcal/mol

N[C:2](N)(C=[CH2:1])[NH2:3].OCS[CH:5]=[NH:4]>>N[C:2](N)=C[CH2:1][NH:4][CH:5](SCO)[NH2:3]
broken C2-N3; formed C1-N4, N3-C5
barrier 47.3 kcal/mol

N=CSC[OH:3].NC(N)(N)[CH:2]=[CH2:1]>>N=CSC[O:3][CH:2](C(N)(N)N)[CH3:1]
broken O3-H4; formed C1-H4, C2-O3
barrier 56.3 kcal/mol

N=CSC[OH:3].NC(N)(N)[CH:2]=[CH2:1]>>N=CSC[O:3][CH2:1][CH2:2]C(N)(N)N
broken O3-H4; formed C1-O3, C2-H4
barrier 58.7 kcal/mol